Calculated reactions, lowest barriers found (gas phase, electronic energies; products apart, ions in contact; closed-shell steps only; from a machine-learned potential)

Start: C1N=C2OC1S2

| product | barrier (kcal/mol) | reaction energy (kcal/mol) | kind |
|---|---|---|---|
| O=C=NCC=S | 2.1 ± 2.0 | -102.5 ± 2.0 |  |
| O=CCN=C=S | 5.8 ± 2.0 | -103.0 ± 2.0 |  |


Start: N[C@@H]1[C@H]2N[C@@]12C=O

| product | barrier (kcal/mol) | reaction energy (kcal/mol) | kind |
|---|---|---|---|
| N=CC1N/C1=C/O | 22.0 ± 0.5 | -3.5 ± 0.5 |  |
| N=C(C=O)/C=C\N | 35.6 ± 0.5 | -50.4 ± 0.5 |  |
| NC1C=N/C1=C\O | 36.0 ± 0.5 | -16.9 ± 0.5 |  |
| N=C/C(C=O)=C/N | 42.0 ± 0.5 | -51.2 ± 0.5 |  |
| O[C@@H]1N[C@@H]2[C@H]3N[C@@]123 | 78.9 ± 0.5 | +38.9 ± 0.5 |  |


Start: CP(C)CCCF

| product | barrier (kcal/mol) | reaction energy (kcal/mol) | kind |
|---|---|---|---|
| C=CCP(C)C.F | 62.6 ± 0.5 | +12.0 ± 0.5 | loss of hydrogen fluoride |
| C=CCF.CPC | 75.7 ± 0.5 | +30.2 ± 0.5 |  |
| C=CP(C)C.CF | 93.6 ± 0.5 | +26.8 ± 0.5 | loss of fluoromethane |
| CP1CCCC1.F | 93.8 ± 0.5 | -3.9 ± 0.5 | loss of hydrogen fluoride |


Start: CCC/C(O)=N/C(C)=C=O

| product | barrier (kcal/mol) | reaction energy (kcal/mol) | kind |
|---|---|---|---|
| CCCC(=O)N1C(=O)C1C | 25.8 ± 0.7 | -1.1 ± 0.7 |  |
| CCCC(=O)/N=C(/C)C=O | 29.4 ± 0.7 | -12.2 ± 0.7 | [1,5] hydrogen shift |
| CCCC1(O)N=C(C)C1=O | 42.1 ± 0.7 | +1.6 ± 0.7 | ring closure (ring of 4) |
| C=C.C=C(O)NC(C)=C=O | 63.0 ± 0.7 | +39.2 ± 0.7 | loss of ethylene |


Start: C=C(F)C1=NCCC1

| product | barrier (kcal/mol) | reaction energy (kcal/mol) | kind |
|---|---|---|---|
| FC1=C2CCCN2C1 | 56.0 ± 0.6 | +32.8 ± 0.6 | ring closure (ring of 4) |
| C=C(F)[C-]1CCC=[NH+]1 | 71.4 ± 0.6 | +30.1 ± 0.6 | [1,2] hydrogen shift |
| C/C(F)=C1/CCC=N1 | 79.7 ± 0.7 | -4.3 ± 0.6 | [1,5] hydrogen shift |
| C#CC1=NCCC1.F | 80.4 ± 0.6 | +27.9 ± 0.6 | loss of hydrogen fluoride |
| C=C(F)C(=C)/N=C\C | 94.2 ± 0.6 | +17.5 ± 0.6 |  |
| C=C=C1CCC=N1.F | 99.6 ± 0.6 | +26.9 ± 0.6 | loss of hydrogen fluoride |


Start: CC(C)C(CO)OCCl

| product | barrier (kcal/mol) | reaction energy (kcal/mol) | kind |
|---|---|---|---|
| CC(C)/C=C/O.OCCl | 72.2 ± 0.6 | +14.4 ± 0.6 |  |
| C=C(OCCl)C(C)C.O | 73.5 ± 0.6 | +10.3 ± 0.6 | loss of water |
| CC(C)C(=O)CO.CCl | 89.6 ± 0.6 | +0.2 ± 0.6 | loss of chloromethane |
| CC(C)C(C=O)OCCl.[H][H] | 93.7 ± 0.6 | +26.1 ± 0.6 | loss of hydrogen |
| C=O.CC(C)COCCl | 96.5 ± 0.6 | +19.8 ± 0.6 | loss of formaldehyde |
| CC(C)CC(O)OCCl | 103.0 ± 0.7 | -8.5 ± 0.6 |  |


Start: CS(=O)(=O)CCCc1ccccc1

| product | barrier (kcal/mol) | reaction energy (kcal/mol) | kind |
|---|---|---|---|
| CS(=O)(O)=CCCc1ccccc1 | 63.8 ± 0.9 | +45.5 ± 0.9 | [1,3] hydrogen shift |


Start: C[Si](C)(C)CCOC(F)(F)F

| product | barrier (kcal/mol) | reaction energy (kcal/mol) | kind |
|---|---|---|---|
| C=C.C[Si](C)(C)OC(F)(F)F | 46.1 ± 0.8 | -10.1 ± 0.8 | loss of ethylene |
| CCC[Si](C)(C)F.O=C(F)F | 79.6 ± 0.8 | -32.3 ± 0.8 |  |


Start: C=C=C(N)OC=C(C)C

| product | barrier (kcal/mol) | reaction energy (kcal/mol) | kind |
|---|---|---|---|
| CC(C)(C=O)CC#CN | 32.1 ± 0.6 | -13.8 ± 0.6 | [3,3] sigmatropic shift |
| C=C=C=N.CC(C)C=O | 49.2 ± 0.7 | +14.9 ± 0.6 |  |
| CC#CN.CC(C)=C=O | 51.6 ± 0.6 | +11.4 ± 0.6 |  |
| C=C(C)C1CC=C(N)O1 | 55.0 ± 0.7 | -34.7 ± 0.6 |  |


Start: ClC#CC1=C[C@@H]2N[C@H]12

| product | barrier (kcal/mol) | reaction energy (kcal/mol) | kind |
|---|---|---|---|
| ClC#Cc1cc[nH]c1 | 31.3 ± 2.1 | -70.9 ± 0.6 | ring opening |
| ClC1=C=C2C=CC2N1 | 45.8 ± 0.6 | -2.5 ± 0.6 | [1,5] shift of a group |
| N=C1C=CC1C#CCl | 49.4 ± 2.1 | -28.8 ± 0.6 |  |
| N=C1C=C(C#CCl)C1 | 53.6 ± 2.1 | -34.1 ± 0.6 |  |
| ClC#CC1=CC=NC1 | 59.1 ± 0.6 | -56.5 ± 0.6 |  |
| ClC#C/C=C/C1C=N1 | 62.7 ± 2.1 | -13.5 ± 0.6 |  |


Start: CC[C@@H](C)[C@@](C)([SiH3])ON

| product | barrier (kcal/mol) | reaction energy (kcal/mol) | kind |
|---|---|---|---|
| CCC(C)C(C)=O.N[SiH3] | 40.6 ± 0.6 | -52.7 ± 0.6 |  |
| C=C([SiH3])C(C)CC.NO | 60.1 ± 0.6 | +14.0 ± 0.6 |  |
| CCC(C)C(C)=[SiH2].NO | 67.8 ± 0.7 | +33.6 ± 0.6 |  |


Start: [N-]=[N+]=CCCBr

| product | barrier (kcal/mol) | reaction energy (kcal/mol) | kind |
|---|---|---|---|
| BrCCC1N=N1 | 46.6 ± 2.1 | +7.5 ± 0.4 | ring closure (ring of 3) |
| BrC1CC=NN1 | 50.7 ± 0.7 | -18.9 ± 0.4 |  |
| N=N/C=C\CBr | 57.5 ± 0.4 | +3.7 ± 0.4 | [1,4] hydrogen shift |
| C1=[N+]=NCC1.[Br-] | 66.2 ± 2.0 | +44.6 ± 2.0 | loss of bromide |